[1,3] hydrogen shift: 15 computed examples (gas phase, electronic energies; closed-shell steps only; from a machine-learned potential)

barrier in kcal/mol
BC(CS)CNN | [BH3-]C(C=[SH+])CNN | 22.7 ± 0.5
O=C=C=C=C(O)CC=O | O=C=C=CC(=O)CC=O | 51.2 ± 2.1
COC(=O)C(=O)CCC(=O)CC(C)=O | COC(=O)C(=O)CC/C(O)=C\C(C)=O | 59.4 ± 0.6
CC(=O)CC(=O)CCC(=O)c1ccco1 | C/C(O)=C\C(=O)CCC(=O)c1ccco1 | 59.6 ± 0.6
C=C([O-])C(F)(F)F | [CH-]=C(O)C(F)(F)F | 62.1 ± 0.5
OC1=CC(Br)=NC1 | O=C1CN=C(Br)C1 | 68.1 ± 0.5
COCC(=O)CCC(=O)C#N | CO/C=C(/O)CCC(=O)C#N | 70.1 ± 0.8
O=C(CCl)CCC(=O)C(F)F | O=C(CCl)C/C=C(/O)C(F)F | 71.6 ± 0.8
CC(=O)CC(=O)CCC=O | C=C(O)CC(=O)CCC=O | 71.7 ± 0.4
NC(=O)CCC(=O)S | N/C(O)=C/CC(=O)S | 73.1 ± 0.6
CC1=CC(=O)CO1 | Cc1cc(O)co1 | 73.4 ± 0.3
COC(=O)C(=O)CCC=O | COC(=O)/C(O)=C/CC=O | 76.2 ± 0.4
C=CCC(=O)CCC(=O)OC(C)=O | C=CCC(=O)CCC(=O)OC(=C)O | 78.0 ± 0.5
O=CCCC(=O)CCO | O=C(C/C=C\O)CCO | 78.7 ± 0.4
CCC(=O)CCC(=O)C(N)=O | CCC(=O)C/C=C(\O)C(N)=O | 79.0 ± 0.8